Computed reactant, transition state and product (electronic energies, gas phase; machine-learned potential, ±0.5 kcal/mol)

C=C(N)CC[O-] → C=C([NH-])CCO ([1,5] hydrogen shift)

Start (Å)
C 0.300 1.957 0.171
C 0.476 0.632 -0.029
C -0.411 -0.187 -0.919
C -1.011 -1.405 -0.151
O -0.071 -2.250 0.343
N 1.467 -0.136 0.553
H -0.487 2.488 -0.346
H 0.942 2.516 0.841
H -1.203 0.443 -1.336
H 0.189 -0.596 -1.738
H -1.676 -0.964 0.633
H -1.709 -1.889 -0.874
H 1.838 0.266 1.401
H 1.093 -1.123 0.640

Saddle point (Å), 2 kcal/mol above the start
C 0.312 1.977 0.165
C 0.486 0.638 -0.009
C -0.416 -0.162 -0.915
C -0.983 -1.384 -0.157
O 0.016 -2.177 0.371
N 1.413 -0.172 0.581
H -0.466 2.503 -0.371
H 0.949 2.545 0.833
H -1.221 0.466 -1.304
H 0.174 -0.541 -1.755
H -1.667 -0.989 0.622
H -1.623 -1.948 -0.862
H 1.876 0.269 1.365
H 0.889 -1.273 0.620

Product (Å), -3 kcal/mol from the start
C 0.251 2.001 0.168
C 0.519 0.655 0.038
C -0.361 -0.159 -0.894
C -0.981 -1.352 -0.171
O -0.006 -2.268 0.275
N 1.457 -0.096 0.644
H -0.553 2.465 -0.386
H 0.843 2.625 0.830
H -1.152 0.469 -1.312
H 0.247 -0.545 -1.717
H -1.576 -0.972 0.674
H -1.663 -1.889 -0.840
H 1.981 0.482 1.297
H 0.731 -1.664 0.578

Bond lengths, start to saddle to product (Å; atoms in order): N6–H14 1.06, 1.22, 1.73; O5–H14 1.65, 1.28, 1.00


OCCCCCCl → C=CCCCO.Cl (loss of hydrogen chloride)

Start (Å)
C -0.183 0.789 0.362
C 1.250 1.220 0.065
C 2.326 0.247 0.510
Cl 2.619 -1.064 -0.677
C -0.648 -0.481 -0.341
C -2.130 -0.719 -0.120
O -2.591 -1.921 -0.713
H -0.845 1.611 0.079
H -0.297 0.664 1.442
H 1.438 2.160 0.590
H 1.375 1.427 -1.000
H 3.284 0.743 0.629
H 2.063 -0.239 1.447
H -0.094 -1.350 0.014
H -0.450 -0.400 -1.414
H -2.339 -0.821 0.945
H -2.705 0.138 -0.486
H -2.373 -1.895 -1.645

Saddle point (Å), 58 kcal/mol above the start
C -0.220 0.904 0.495
C 1.251 1.201 0.312
C 2.231 0.209 0.254
Cl 2.396 0.030 -2.255
C -0.623 -0.510 0.094
C -2.131 -0.676 0.100
O -2.531 -2.004 -0.185
H -0.787 1.626 -0.094
H -0.485 1.085 1.539
H 1.595 2.204 0.532
H 1.537 1.037 -0.888
H 3.277 0.465 0.275
H 1.983 -0.840 0.220
H -0.198 -1.244 0.781
H -0.233 -0.734 -0.904
H -2.531 -0.455 1.089
H -2.586 0.028 -0.603
H -2.247 -2.218 -1.075

Product (Å), 13 kcal/mol from the start
C -0.168 0.879 0.492
C 1.303 1.144 0.611
C 2.274 0.231 0.524
Cl 1.294 0.761 -2.935
C -0.553 -0.566 0.220
C -2.058 -0.717 0.096
O -2.456 -2.056 -0.147
H -0.567 1.520 -0.300
H -0.651 1.222 1.413
H 1.581 2.178 0.781
H 1.704 0.736 -1.717
H 3.310 0.517 0.623
H 2.061 -0.818 0.369
H -0.199 -1.216 1.022
H -0.084 -0.907 -0.707
H -2.540 -0.432 1.030
H -2.437 -0.053 -0.686
H -2.114 -2.317 -1.003

Changing bonds at start, saddle and product (Å; atoms numbered as listed): C2–H11 1.09, 1.24, 2.40; C3–Cl4 1.79, 2.52, 3.63; Cl4–H11 2.80, 1.90, 1.29